[R]C1=CC1 with hydrogen cyanide (addition): calculated barriers for 7 substituents R (gas phase, no zero-point energy; relative to separate molecules; lowest routes found; ±0.6 kcal/mol)

R = dimethylamino: C#N.CN(C)C1=CC1 → CN(C)C1=CC1C=N

barrier, reaction energy (kcal/mol)
R = dimethylamino, 20, -14
R = amino, 23, -13
R = hydroxy, 26, -12
R = cyclopropyl, 28, -13
R = ethyl, 29, -13
R = 2-oxopropyl, 29, -12
R = methoxymethyl, 29, -12